Loss of carbon dioxide: 6 computed examples (gas phase, no zero-point energy; products apart; closed-shell steps only)

barrier, reaction energy in kJ/mol
C=CCOC=O>>C=CC.O=C=O  222 ± 1  -87 ± 1
CC(=O)COC=O>>C=C(C)O.O=C=O  309 ± 1  -47 ± 1
CS(=O)COC=O>>O=C=O.[CH2-][S+](C)O  337 ± 9  +14 ± 2
CC(=O)COC=O>>CC(C)=O.O=C=O  359 ± 1  -93 ± 1
O=COCOC(F)(F)F>>COC(F)(F)F.O=C=O  348 ± 3  -82 ± 3
CC(=O)OC(=O)Cl>>CC(=O)Cl.O=C=O  99 ± 2  -71 ± 2